Lowest calculated barriers found (gas phase, no zero-point energy; products apart; machine-learned potential)

{"reactant": "CC(=O)CC=C=CCC(=O)O", "reactions_kcal_mol": [{"product": "C=C/C=C/CC(C)=O.O=C=O", "reaction_energy": -19, "barrier": 43, "error": 1, "type": "loss of carbon dioxide"}, {"product": "C=C1CC=C(CCC(=O)O)O1", "reaction_energy": -15, "barrier": 67, "error": 2}, {"product": "CC(=O)C1C/C1=C/CC(=O)O", "reaction_energy": 2, "barrier": 68, "error": 1}, {"product": "Cc1ccc(CCC(=O)O)o1", "reaction_energy": -32, "barrier": 73, "error": 1}, {"product": "CC=C=CCC(C)=O.O=C=O", "reaction_energy": -6, "barrier": 76, "error": 1, "type": "loss of carbon dioxide"}, {"product": "C=CC#CCC(C)=O.O=CO", "reaction_energy": 27, "barrier": 82, "error": 1, "type": "loss of formic acid"}]}